Calculated reactions (electronic energies, gas phase; reactants and products apart; closed-shell steps only)

CO[CH2:4][O:3][CH:2](C)C(O)=[CH2:1]>>C/[CH:2]=C(/O)[CH3:1].CO[CH:4]=[O:3]
broken C2-O3, C4-H5; formed C1-H5
barrier 219 ± 2 kJ/mol, reaction energy -46 ± 2 kJ/mol

COCOC(C)C(=[CH2:1])[OH:2]>>COCOC(C)C([CH3:1])=[O:2]
broken O2-H3; formed C1-H3
barrier 250 ± 2 kJ/mol, reaction energy -48 ± 2 kJ/mol

C=C(O)[CH:1]([CH3:2])[O:3]COC>>C=C(O)[CH:1]=[CH2:2].COC[OH:3]
broken C1-O3, C2-H4; formed O3-H4
barrier 284 ± 2 kJ/mol, reaction energy 60 ± 2 kJ/mol

C=C(O)C(C)[O:1][CH2:2][O:3][CH3:4]>>C=C(O)C(C)[O:1][CH3:4].[CH2:2]=[O:3]
broken O1-C2, O3-C4; formed O1-C4
barrier 332 ± 2 kJ/mol, reaction energy 69 ± 2 kJ/mol

C=[C:1]([OH:2])[CH:3](C)OCOC>>C=[C:1]=[O:2].COCO[CH2:3]C
broken C1-C3, O2-H4; formed C3-H4
barrier 389 ± 2 kJ/mol, reaction energy 71 ± 2 kJ/mol

C=[C:1]([OH:2])[CH:3](C)OCOC>>C=[C:1]=[C:3](C)OCOC.[OH2:2]
broken C1-O2, C3-H4; formed O2-H4
barrier 396 ± 2 kJ/mol, reaction energy 134 ± 2 kJ/mol

C[C@@H]1[C@@H](O)[C@H]1N[O:1][CH2:2][SH:3]>>C[C@@H]1[C@@H](O)[C@H]1N[OH:1].[CH2:2]=[S:3]
broken O1-C2, S3-H4; formed O1-H4
barrier 179 ± 3 kJ/mol, reaction energy 81 ± 3 kJ/mol

C[C@@H]1[C@@H:1](O)[C@H:2]1[NH:3][O:4]CS>>C[C@H]([C@@H:1](O)[O:4]CS)[CH:2]=[NH:3]
broken C1-C2, N3-O4; formed C1-O4
barrier 183 ± 9 kJ/mol, reaction energy -222 ± 3 kJ/mol

C[C@@H:1]1[C@@H](O)[C@H:2]1[NH:3][O:4]CS>>C[C@H:1]([C@@H](O)[CH:2]=[NH:3])[O:4]CS
broken C1-C2, N3-O4; formed C1-O4
barrier 193 ± 3 kJ/mol, reaction energy -208 ± 3 kJ/mol

C/N=C/[CH:2]=[CH2:1].CC12[BH2-:3][S+:5]1[S:4]2>>C/N=C/[CH:2]([CH3:1])[BH-:3]1C2(C)[S+:4]1[S:5]2
broken B3-S5, B3-H6; formed C1-H6, C2-B3, B3-S4
barrier -12 ± 3 kJ/mol, reaction energy -139 ± 3 kJ/mol

C/N=C/[CH:2]=[CH2:1].CC12[BH2-:3][S+:5]1[S:4]2>>C/N=C/[CH2:2][CH2:1][BH-:3]1C2(C)[S+:4]1[S:5]2
broken B3-S5, B3-H6; formed C1-B3, C2-H6, B3-S4
barrier -10 ± 3 kJ/mol, reaction energy -134 ± 3 kJ/mol

C/N=C/[CH:2]=[CH2:1].C[C:4]12S[S+]1[BH2-:3]2>>C/N=C/[CH:2]1[CH2:1][C:4]2(C)S[S+]2[BH2-:3]1
broken B3-C4; formed C1-C4, C2-B3
barrier 113 ± 3 kJ/mol, reaction energy -155 ± 3 kJ/mol